Computed reactions, easiest found (electronic energies, gas phase; reactants and products apart; ±0.7 kcal/mol)

reaction, barrier, reaction energy (kcal/mol)
C/C=C\S.O=P(O)(O)O >> C=CCS.O=P(O)(O)O  34.9  2.4
C/C=C\S.O=P(O)(O)O >> C=CC(S)P(O)(O)(O)O  46.4  22.9
C/C=C/C(C)=O.O=P(O)(O)O >> C=C/C=C(/C)O.O=P(O)(O)O  15.0  10.0
C=C(C)CN.O=P(O)(O)O >> CC(CN)COP(=O)(O)O  45.7  -12.8
C=C(C)CN.O=P(O)(O)O >> C=C(CN)CP(O)(O)(O)O  52.9  18.5
C/C=C\[SiH3].c1ccncc1 >> C[C@@H]1[C@H]([SiH3])[C@H]2C=C[C@@H]1N=C2  29.4  -1.8
C/C=C\[SiH3].c1ccncc1 >> C=C[C@@H]([SiH3])[C@@H]1C=CC=CN1  42.1  9.7
C/C=C\[SiH3].c1ccncc1 >> C/C=C\[SiH2]C1C=CCN=C1  42.4  0.7
C/C=C\[SiH3].c1ccncc1 >> C=C[C@@H]([SiH3])[C@H]1C=CN=CC1  52.6  11.1
C/C=C\[SiH3].c1ccncc1 >> C=C[C@@H]([SiH3])[C@@H]1C=CC=NC1  53.4  12.3
C/C=C\[SiH3].c1ccncc1 >> C/C=C(\[SiH3])C1C=CCN=C1  60.2  9.0
C/C=C\[SiH3].c1ccncc1 >> C[C@@H](C=[SiH2])[C@@H]1CC=CC=N1  61.1  26.4